Isomers, calculated energies in eV (electronic energies, gas phase; best shapes found)

isomer,energy
CC(=S)C(C)(C)C(C)C,0.00
C[C@H]1C[C@@](C)(S)C1(C)C,0.12 ± 0.03
C=C(S)C(C)(C)C(C)C,0.18 ± 0.03

isomer,energy
CC1(C#N)N(O)S1=O,0.00
CC(=C=N)SON=O,0.94 ± 0.02
CC1(C#N)SON1O,1.34 ± 0.02
C/C(C#N)=[S+]\O[N-]O,2.29 ± 0.09